Calculated reaction energies (gas phase, electronic energies; relative to separate molecules; products apart, ions in contact; closed-shell steps only)

# C=CONC=O.CP/C(O)=N\O

| product | reaction energy (kcal/mol) | kind |
|---|---|---|
| CPC(=O)N(O)C(C)ONC=O | -33 ± 1 | addition |
| CP[C@](O)(N=O)[C@H](C)ONC=O | -9 ± 1 | addition |
| CPC(O)(CCONC=O)N=O | -8 ± 1 | addition |

# CC#COC#C[C@H]1C[C@@H]1OC

| product | reaction energy (kcal/mol) | kind |
|---|---|---|
| C=C=C=[O+]/[C-]=C/[C@H]1C[C@@H]1OC | 39 ± 2 | [1,6] hydrogen shift |
| CC#COC#CC/C=C/OC | -8 ± 1 |  |

# CCC(C)(C)OC(N)Br

| product | reaction energy (kcal/mol) | kind |
|---|---|---|
| CCC(C)(C)OC=[NH2+].[Br-] | 1 ± 1 | dissociation |
| CCC(C)(C)[OH+]C=N.[Br-] | 50 ± 1 | loss of bromide |
| CCC(C)(C)O.N=CBr | 17 ± 1 |  |